Partners for C1O[C@@H]1[C@@H]1CS1: lowest calculated barriers found (gas phase, electronic energies; relative to the pair in contact; products in contact; machine-learned potential, ±0.5 kcal/mol)

| partner | products | barrier (kcal/mol) | reaction energy (kcal/mol) |
|---|---|---|---|
| hydroxide | C1S[C-]1C1CO1.O | 5 | 2 |
| cyanomethanide | N#CCC[C@H]([S-])[C@@H]1CO1 | 7 | -48 |
| acetate | CC(=O)O[C@H](C[S-])[C@@H]1CO1 | 15 | -2 |
| borohydride | B.[S-]CCC1CO1 | 19 | 0 |
| methoxide | CO.[CH-]1S[C@@H]1[C@@H]1CO1 | 6 | 5 |
| fluoride | F[C@H](C[S-])[C@@H]1CO1 | 8 | -16 |